Computed barriers for different R in [R]C(O)(CC=C)OC (loss of methanol) (gas phase, no zero-point energy; products apart; lowest routes found; ±0.018 eV)

R = allyl: C=CCC(O)(CC=C)OC → C=CCC(=O)CC=C.CO

barrier relative to R = H, reaction energy (eV)
methoxy: -0.38, -0.01
allyl: -0.09, +0.49
phenyl: -0.08, +0.51
H: 0.00, +0.72
acetyl: +0.07, +0.63
acetoxy: +0.11, +0.57
(R = H: 2.03 eV)